Computed barriers and reaction energies (electronic energies, gas phase; reactants and products apart; closed-shell steps only)

CNC[N:1]1C=C[CH:2]1OC>>CNC/[N:1]=C/C=[CH:2]/OC
broken N1-C2
barrier 17.7 ± 0.6 kcal/mol, ΔE -22.1 ± 0.6 kcal/mol

COC1[N:3]([CH2:2][NH:1]C)C=[CH:4]1>>COC1[N:3]=C[CH2:4]1.C[N:1]=[CH2:2]
broken N1-H5, C2-N3; formed C4-H5
barrier 44.0 ± 0.6 kcal/mol, ΔE 7.4 ± 0.6 kcal/mol

COC1N(CN[CH3:1])[CH:2]=[CH:3]1>>CO[C@H]1N2CN[CH2:1][C@@H:2]2[CH2:3]1
broken C1-H4; formed C1-C2, C3-H4
barrier 86.1 ± 0.7 kcal/mol, ΔE -26.8 ± 0.6 kcal/mol

C[C:1](=O)[O:2]CCO.F[B:3](F)[F:4]>>C[C:1](=O)[F:4].OCC[O:2][B:3](F)F
broken C1-O2, B3-F4; formed C1-F4, O2-B3
barrier 27.6 ± 0.8 kcal/mol, ΔE 10.4 ± 0.8 kcal/mol

C[C:1](=[O:2])[O:3]CC[OH:4].F[B:5](F)F>>C[C:1]1([OH:2])[O+:3]([B-:5](F)(F)F)CC[O:4]1
broken O4-H6; formed C1-O4, O2-H6, O3-B5
barrier 38.5 ± 0.8 kcal/mol, ΔE -6.8 ± 0.8 kcal/mol

C[C:1](=[O:2])[O:3]C[CH2:4][OH:5].F[B:6](F)F>>C[CH:1]([OH:2])[O+:3](C[CH:4]=[O:5])[B-:6](F)(F)F
broken C4-H7, O5-H8; formed C1-H7, O2-H8, O3-B6
barrier 50.1 ± 0.8 kcal/mol, ΔE 7.2 ± 0.8 kcal/mol

CC(=O)OC[C:1](=O)[O:2]C.O[NH2:3]>>CC(=O)OC[C:1](=O)[NH:3]O.C[OH:2]
broken C1-O2, N3-H4; formed C1-N3, O2-H4
barrier 37.4 ± 0.8 kcal/mol, ΔE 2.3 ± 0.8 kcal/mol

C1=C[CH:4]=C[CH2:3]1.CO[C:1](CCCl)=[O:2]>>CO[C:1](CCCl)([OH:2])[CH:4]1C=C[CH:3]=C1
broken C3-H5; formed C1-C4, O2-H5
barrier 39.6 ± 0.8 kcal/mol, ΔE 4.5 ± 0.8 kcal/mol

C1=[CH:2]C[CH:3]=C1.COC(=O)[CH2:1]CCl>>COC(=O)[C@@H:1](CCl)[C@@H:2]1C=C[CH2:3]C1
broken C1-H4; formed C1-C2, H4-C3
barrier 51.5 ± 0.8 kcal/mol, ΔE -19.4 ± 0.8 kcal/mol

C1=[CH:2]C[CH:3]=C1.COC(=O)C[CH2:1]Cl>>COC(=O)C[C@H:1](Cl)[C@H:2]1C=C[CH2:3]C1
broken C1-H4; formed C1-C2, H4-C3
barrier 55.7 ± 0.8 kcal/mol, ΔE -20.8 ± 0.8 kcal/mol

C1=C[CH:4]=[CH:3]C1.C[O:2][C:1](=O)CCCl>>C[O:2][C@H:4]1C=CC[C@H:3]1[C:1](=O)CCCl
broken C1-O2; formed C1-C3, O2-C4
barrier 55.8 ± 0.9 kcal/mol, ΔE 0.2 ± 0.8 kcal/mol

C1=C[CH:4]=C[CH2:3]1.CO[C:1](CCCl)=[O:2]>>CO[CH:1](CCCl)[O:2][CH:4]1C=C[CH:3]=C1
broken C3-H5; formed C1-H5, O2-C4
barrier 64.7 ± 0.8 kcal/mol, ΔE 17.9 ± 0.8 kcal/mol

C1=C[CH:3]=[CH:2]C1.O=C(CCCl)O[CH3:1]>>O=C(CCCl)O[CH2:1][CH:2]1CC=C[CH2:3]1
broken C1-H4; formed C1-C2, H4-C3
barrier 90.0 ± 0.9 kcal/mol, ΔE -21.2 ± 0.8 kcal/mol

C=CCc1cc[c:1]([OH:3])[o:2]1>>C=CC/C(=C/C=[C:1]=[O:3])[OH:2]
broken C1-O2, O3-H4; formed O2-H4
barrier 62.8 ± 0.4 kcal/mol, ΔE 14.2 ± 0.4 kcal/mol

C=CCc1c[cH:1]c([OH:2])o1>>C=CCC1=C[CH2:1]C(=[O:2])O1
broken O2-H3; formed C1-H3
barrier 65.2 ± 0.4 kcal/mol, ΔE -11.8 ± 0.4 kcal/mol

O[c:1]1cc[c:2](CC=[CH2:3])o1>>O[C@@H:1]1C=C[C@:2]2(CC=[CH:3]2)O1
broken C3-H4; formed C1-H4, C2-C3
barrier 79.0 ± 0.4 kcal/mol, ΔE 21.8 ± 0.4 kcal/mol

C=[CH:3]C[c:2]1cc[c:1](O)o1>>C=[C:3]1C[C@:2]12C=C[C@@H:1](O)O2
broken C3-H4; formed C1-H4, C2-C3
barrier 89.2 ± 0.4 kcal/mol, ΔE 34.6 ± 0.4 kcal/mol

C[C:1](=O)[O:2]CC#N.C[OH:3]>>C[C:1](=O)[O:3]C.N#CC[OH:2]
broken C1-O2, O3-H4; formed C1-O3, O2-H4
barrier 38.4 ± 0.6 kcal/mol, ΔE -2.6 ± 0.6 kcal/mol

CC(=O)OC[C:1]#[N:2].C[OH:3]>>CC(=O)OC[C:1](=[NH:2])[O:3]C
broken O3-H4; formed C1-O3, N2-H4
barrier 49.3 ± 0.6 kcal/mol, ΔE -17.5 ± 0.6 kcal/mol

CC(=O)OC[C:1]#[N:2].[CH3:3][OH:4]>>CC(=O)OC/[C:1](=[N:2]/[CH3:3])[OH:4]
broken C3-O4; formed C1-O4, N2-C3
barrier 76.9 ± 0.6 kcal/mol, ΔE -18.0 ± 0.6 kcal/mol